Lowest calculated barriers found (electronic energies, gas phase; closed-shell steps only)

From C#C[C@]12CCN[C@@]1(C)NO2

| product | barrier (kcal/mol) | reaction energy (kcal/mol) | kind |
|---|---|---|---|
| C#CC(=O)CCNC(C)=N | 45.3 ± 2.2 | -48.2 ± 0.7 |  |
| C=C=C1CCNC(=C)NO1 | 47.5 ± 0.7 | 4.3 ± 0.7 |  |
| C#CC1(ON)CCN=C1C | 59.8 ± 0.7 | -5.7 ± 0.7 |  |